Easiest reactions found, calculated (gas phase, electronic energies; products apart; from a machine-learned potential)

CC(N)S[SiH]1C=C1
  C=C[Si@@H]1N[C@H](C)S1   reaction energy -40.8 ± 0.5 kcal/mol; Ea = 25.7 ± 0.5 kcal/mol
  CC=S.N[SiH]1C=C1   reaction energy +16.9 ± 0.5 kcal/mol; Ea = 29.0 ± 0.5 kcal/mol
  CC=N.S[SiH]1C=C1   reaction energy +16.6 ± 0.5 kcal/mol; Ea = 30.5 ± 0.6 kcal/mol
  C[C@@H]1N[C@@H]2C[Si@@H]2S1   reaction energy -7.9 ± 0.6 kcal/mol; Ea = 50.0 ± 0.5 kcal/mol


S=C/C=C1\NO1
  O=C1NC1C=S   reaction energy -40.6 ± 0.4 kcal/mol; Ea = 11.5 ± 2.2 kcal/mol